Isomers, calculated energies in kcal/mol (gas phase, electronic energies; best shapes found)

isomer,energy
C/C=N/C=C1/PC1C,0.0
CCN=C=C1PC1C,8.3 ± 0.6
C/C=N/C#CC(C)P,12.3 ± 0.6
C=CNC#CC(C)P,18.1 ± 0.6
CCN=C=C1CC1P,22.8 ± 0.6

isomer,energy
C=C(C=O)CCCC=N,0.0
C=C[C@@H]1OCC[C@H]1C=N,6.5 ± 0.6
C=C=COCCCC=N,35.6 ± 0.6
C=C[CH-]/[O+]=C/CCC=N,61.4 ± 2.1